Isomers, calculated energies in kcal/mol (electronic energies, gas phase; best shapes found; from a machine-learned potential, ±0.5 kcal/mol)

isomer,energy
CC1=NC/1=C(/C)O,0.0
CC#C/C(C)=N\O,6.4
CC#C/C(C)=[NH+]\[O-],17.3
CC=C=C(C)N=O,22.2
C=C(C#CC)NO,22.8
C=C=C=C(C)NO,30.5